Computed reactions and their energies (gas phase, electronic energies; reactants and products apart; closed-shell steps only; machine-learned potential, ±0.7 kcal/mol)

reaction, reaction energy (kcal/mol)
C=C/C(=C\C)C(C)(C)F >> CC1CC=C1C(C)(C)F  +5.6
C=C/C(=C\C)C(C)(C)F >> C=C/C(=C\C)C(=C)C.F  +14.0
C=C/C(=C\C)C(C)(C)F >> C=C(C)F.CC=C=CC  +36.0
C=C=C=C(C)S.SC1=C2OC12 >> C=C=C1[C@@]2(OC=C2S)[C@@]1(C)S  -66.4
C=C=C=C(C)S.SC1=C2OC12 >> CC(S)=C=C(C)[C@@]12O[C@@H]1C2=S  -63.0
C/C(F)=C(/C#N)C(O)C(=O)Cl >> C/C(F)=C(/C#N)C=O.Cl.[C-]#[O+]  +15.4
C/C(F)=C(/C#N)C(O)C(=O)Cl >> N#C[C@@]1([C@@H](O)C(=O)Cl)C[C@H]1F  +13.9
CC(CC1(O)[BH2-][OH+]1)=C(O)O >> CC(CC1(O)BO1)=C(O)O.[H][H]  +14.2
CC(CC1(O)[BH2-][OH+]1)=C(O)O >> CC(=C=O)CC1(O)[BH2-][OH+]1.O  +14.9
CC(CC1(O)[BH2-][OH+]1)=C(O)O >> C[C@@H](C[C@]1(O)[BH2-][OH+]1)C(=O)O  -21.5
CC(O)=C=C(Cl)C1(O)CCN1 >> CC(=O)C#CC1(O)CCN1.Cl  +9.9
CC(O)=C=C(Cl)C1(O)CCN1 >> CC(O)=C=C(Cl)C(=O)CCN  -14.1
CC(O)=C=C(Cl)C1(O)CCN1 >> CC(O)=C=CCl.O=C1CCN1  +1.0
CC(O)=C=C(Cl)C1(O)CCN1 >> CCNC(=O)C(Cl)=C=C(C)O  -28.2
C=C=C(NPO)C(=C)CC >> C=C1CC(CC)=C1NPO  -7.5
C=C=C(NPO)C(=C)CC >> C=C=C1NP(O)CC1CC  -22.5
C=C(CP)C(C)(F)CN >> C/C(F)=C(\C)CP.C=N  +21.3
C=C(CP)C(C)(F)CN >> C[C@](F)(CN)[C@]1(C)CP1  -4.4
C=C(CP)C(C)(F)CN >> C[C@@](F)(CN)[C@@H]1C[C@@H]1P  +7.8
C=C(CP)C(C)(F)CN >> CC(CN)=C1C[PH2](F)C1  +3.4
CC(F)(F)CON >> C=C(F)CON.F  +24.8
CC(F)(F)CON >> C/C(F)=C\ON.F  +23.8
CC(F)(F)CON >> CC(F)(CF)ON  -0.1
CC(F)(F)CON >> CC(F)(F)C=O.N  -28.2